Computed barriers for different R in [R]C1C(=O)NC1C(=C)C (retro-[2+2] cycloaddition) (gas phase, no zero-point energy; products apart; lowest routes found; ±3 kJ/mol)

R = 2-thienyl: C=C(C)[C@@H]1NC(=O)[C@H]1c1cccs1 → C=C(C)/C=C/c1cccs1.N=C=O

barrier relative to R = H, reaction energy (kJ/mol)
- H  0  34
- cyanomethyl  3  34
- tert-butyl  8  38
- chloro  12  24
- 2-thienyl  33  17
(R = H: 192 kJ/mol)